Lowest calculated barriers found (gas phase, electronic energies; reactants and products apart; closed-shell steps only; machine-learned potential)

**BrC1=CCN1.[O-]c1c[n+]#cs1**
- O[C@]1([C@@H]2CN=C2Br)C=N[C]S1: barrier 68 ± 9 kJ/mol   ΔE -97 ± 9 kJ/mol  (addition)


**C[C@H](C=N)[C@H](Cl)CCO**
- C/C=C/N.OC/C=C\Cl: barrier 255 ± 3 kJ/mol   ΔE 119 ± 3 kJ/mol
- C[C@@H](Cl)[C@@H](C=N)CCO: barrier 279 ± 3 kJ/mol   ΔE 2 ± 3 kJ/mol
- C=C[C@@H](Cl)[C@H](C)C=N.O: barrier 290 ± 3 kJ/mol   ΔE 54 ± 3 kJ/mol  (loss of water)
- C/C(=C/N)C(Cl)CCO: barrier 295 ± 3 kJ/mol   ΔE -2 ± 3 kJ/mol  ([1,3] hydrogen shift)
- C[C@@H](CCO)[C@@H](Cl)C=N: barrier 297 ± 3 kJ/mol   ΔE 5 ± 3 kJ/mol
- CCC(Cl)CCOC=N: barrier 390 ± 3 kJ/mol   ΔE -18 ± 3 kJ/mol
- C=O.C[C@@H](Cl)[C@H](C)C=N: barrier 406 ± 3 kJ/mol   ΔE 75 ± 3 kJ/mol  (loss of formaldehyde)
- C#N.CCC(Cl)CCO: barrier 429 ± 3 kJ/mol   ΔE 31 ± 3 kJ/mol  (loss of hydrogen cyanide)


**C#CN1CC1C(C)C**
- C=C=NCC=C(C)C: barrier 130 ± 2 kJ/mol   ΔE -109 ± 2 kJ/mol
- C=C1C[C@H](C)[C@@H]2CN12: barrier 331 ± 9 kJ/mol   ΔE -143 ± 2 kJ/mol


**CCC=C=NOCS**
- CCCC#N.O=CS: barrier 70 ± 3 kJ/mol   ΔE -251 ± 2 kJ/mol
- C=S.CCCC#[N+][O-]: barrier 188 ± 2 kJ/mol   ΔE 43 ± 2 kJ/mol


**N#CC1CNO1.OCC(F)CS**
- N=C(SC[C@H](F)CO)[C@@H]1CNO1: barrier 198 ± 4 kJ/mol   ΔE -71 ± 4 kJ/mol  (addition)


**C=CCC1CN1[Si](C)(C)C**
- C=C/C=C/CN[Si](C)(C)C: barrier 249 ± 3 kJ/mol   ΔE -55 ± 3 kJ/mol
- C=C/C=C\CN[Si](C)(C)C: barrier 259 ± 3 kJ/mol   ΔE -50 ± 3 kJ/mol
- C=CCC/C=N/[Si](C)(C)C: barrier 280 ± 9 kJ/mol   ΔE -58 ± 3 kJ/mol


**COCSN(C)S**
- COC[SH+]N(C)[S-]: barrier 177 ± 2 kJ/mol   ΔE 158 ± 2 kJ/mol  ([1,3] hydrogen shift)
- CNS.COC=S: barrier 241 ± 2 kJ/mol   ΔE -10 ± 2 kJ/mol


**C=C(C)N1CC1c1ccc(C)cc1**
- CC1=NCC(c2ccc(C)cc2)C1: barrier 187 ± 9 kJ/mol   ΔE -141 ± 4 kJ/mol  ([1,3] shift of a group)